Isomers by computed energy, kJ/mol (electronic energies, gas phase; best shapes found; machine-learned potential, ±1.9 kJ/mol)

O=C1CCC2OCOC2=C1O < COC1CC=C(O)C(=O)C1=O < COC1CCC(=O)C(=O)C1=O < C=CC(OC)C(=O)C(O)=C=O < C=CC(OC)C(=O)C(=O)C=O < COC(CC=C=O)C(O)=C=O < COC(=C=O)CCC(O)=C=O
0, 58, 75, 168, 174, 215, 261